Loss of hydrogen sulfide, calculated barrier (gas phase, electronic energies; closed-shell steps only)

barrier in kcal/mol
C/N=C(S)/C(C)=C\N>>CN=C=C(C)C=N.S  39.8 ± 0.6
COCCC(O)S>>COCCC=O.S  47.8 ± 0.5
C/C(CN)=N\C(C)S>>C=C(CN)/N=C/C.S  47.9 ± 0.6
COCCC(O)S>>COC/C=C/O.S  65.2 ± 0.5
CC(F)(S)c1cocn1>>C=C(F)c1cocn1.S  65.2 ± 2.1
CC(C)SC(O)CS>>C=C(O)SC(C)C.S  78.5 ± 2.1